[1,4] hydrogen shift, calculated (gas phase, electronic energies; closed-shell steps only; machine-learned potential)

reaction energy in kcal/mol
- C=C1CC2(NB2N)OCN1 → CC1=[NH+][CH-]OC2(C1)NB2N: 32.5 ± 0.7
- C=C1CNC=C(C2(C)CC2)S1 → CC1=[S+][C-](C2(C)CC2)C=NC1: 19.6 ± 0.8
- N#CC1(F)N=C=CCN1O → N#CC1(F)[NH+]=C=CCN1[O-]: 14.5 ± 2.1
- C=NC(=C=S)OCC → C=NC(=C\[S-])/[O+]=C/C: 17.1 ± 2.1
- NC(=[NH2+])C([O-])=S → N=C(N)C(O)=S: 1.1 ± 0.4
- C/N=C(\C[SiH3])OC → C/[NH+]=C(\C[SiH2-])OC: 38.7 ± 0.5